Easiest computed reactions found for C#CC=C=O, by partner (electronic energies, gas phase; relative to separate molecules; ±0.6 kcal/mol)

barrier and reaction energy in kcal/mol
N,N-dimethylvinylamine → C#C/C=C(/[O-])CC=[N+](C)C   4.5   -5.3
nitrone → CN1CC(C=C=O)=CO1   13.6   -45.8
cyclopentadiene → C#C[C@@H]1C(=O)[C@H]2CC=C[C@@H]12   16.0   -23.1
hydrogen sulfide → C=C=CC(=O)S   28.7   -32.5
phosphine → C#C/C=C(\O)P   35.2   -22.1